Computed reactions, easiest found (gas phase, electronic energies; products apart; ±0.5 kcal/mol)

Reactant: CCCOC(O)O
Product: CCCO.O=CO
Barrier: 40 kcal/mol
Reaction energy: 3 kcal/mol

Reactant: CCCOC(O)O
Product: CCCOC=O.O
Barrier: 43 kcal/mol
Reaction energy: -2 kcal/mol

Reactant: C#CCC(=O)C(=O)CC=C
Product: C#C/C=C1\OC(C)CC1=O
Barrier: 50 kcal/mol
Reaction energy: -12 kcal/mol

Reactant: C#CCC(=O)C(=O)CC=C
Product: CC1C=C=CC(=O)C(=O)C1
Barrier: 50 kcal/mol
Reaction energy: -10 kcal/mol

Reactant: C#CCC(=O)C(=O)CC=C
Product: C#CCC1(O)CC=CC1=O
Barrier: 53 kcal/mol
Reaction energy: -17 kcal/mol

Reactant: C#CCC(=O)C(=O)CC=C
Product: C=CCC(=O)c1ccco1
Barrier: 59 kcal/mol
Reaction energy: -36 kcal/mol

Reactant: C#CCC(=O)C(=O)CC=C
Product: C=CCC(=O)C1C=C=CO1
Barrier: 65 kcal/mol
Reaction energy: 39 kcal/mol

Reactant: C#CCC(=O)C(=O)CC=C
Product: C#CCC(=O)/C(O)=C\C=C
Barrier: 70 kcal/mol
Reaction energy: 1 kcal/mol

Reactant: C#CCC(=O)C(=O)CC=C
Product: C#CCC1OCC=CC1=O
Barrier: 79 kcal/mol
Reaction energy: -4 kcal/mol

Reactant: [BH3-]/[O+]=C\CSC
Product: BOCCSC
Barrier: 14 kcal/mol
Reaction energy: -39 kcal/mol

Reactant: [BH3-]/[O+]=C\CSC
Product: BO/C=C/SC.[H][H]
Barrier: 24 kcal/mol
Reaction energy: -4 kcal/mol

Reactant: [BH3-]/[O+]=C\CSC
Product: C=S.[BH3-][OH+]C=C
Barrier: 52 kcal/mol
Reaction energy: 39 kcal/mol

Reactant: [BH3-]/[O+]=C\CSC
Product: [BH3-][O+](C=C)SC
Barrier: 75 kcal/mol
Reaction energy: 30 kcal/mol

Reactant: [BH3-]/[O+]=C\CSC
Product: [BH3-][OH+]C1CSC1
Barrier: 79 kcal/mol
Reaction energy: 6 kcal/mol